Ring closure (ring of 4), calculated (gas phase, no zero-point energy; closed-shell steps only; machine-learned potential)

reaction energy in kcal/mol
C=NC(C)=C=C=S>>CC1=NCC1=C=S  -4.8 ± 0.5
C=C(NC)C(C)=C=C(C)C>>CNC1=C(C)C(=C(C)C)C1  -5.4 ± 0.7
C=C1NCSC1=S>>C1NC2=C(S1)SC2  23.5 ± 0.5
C=C/C(O)=C(/C)Cl>>CC1(Cl)CC=C1O  5.7 ± 0.5
O=N/C(=C/Cl)C(=O)Cl>>O=NC1=C(Cl)OC1Cl  27.2 ± 0.6
CC#CN=C=C=S>>CC1=C=NC1=C=S  66.5 ± 2.1